Isomers by computed energy, kcal/mol (gas phase, no zero-point energy; best shapes found; ±0.7 kcal/mol)

| isomer | energy |
|---|---|
| C[C@H]1O[SiH2]N(O)[C@H]1C(N)=O | 0 |
| CC(=O)C(C(N)=O)N(O)[SiH3] | 29 |
| CC(=O)C(C(=N)O)N(O)[SiH3] | 45 |
| CC(=O)[C@H]1N([SiH3])O[C@]1(N)O | 55 |